Isomers, calculated energies in kcal/mol (gas phase, no zero-point energy; best shapes found)

CC(=O)C(N)(O)CC(F)(F)F < NC(O)(CC=O)CC(F)(F)F < N[C@](O)(CC(F)(F)F)[C@@H]1CO1
0.0, 4.9 ± 0.8, 27.2 ± 0.8

C=CC(=N)CC(N)=O < CC1OC(N)=CC1=N < CC1OC(=N)CC1=N < N=C1CCOC(=N)C1 < C=CC(=N)CC(=N)O
0.0, 3.8 ± 0.6, 5.8 ± 0.6, 8.6 ± 0.6, 13.9 ± 0.6

NC(O)(CF)Cc1ccc(F)cc1 < N[C@]1(CF)C[C@@H]2C=CC(F)=C[C@H]2O1 < [NH3+]C(O)([CH-]F)Cc1ccc(F)cc1
0.0, 32.8 ± 0.9, 66.7 ± 0.9

C=C(C/C=C\C)C(=O)C=O ≈ C=CC(=C)/C(C)=C(\O)C=O < C=C[C@H]1C[C@]1(C)C(=O)C=O
0.0, 0.0, 5.0 ± 0.4

C=CC1(O)CC=C(C)N1 < C=CC(N)(O)CC#CC < CC1=C=C[C@](N)(O)[C@@H]1C < CC1=C=C[C@](N)(O)[C@H]1C
0.0, 25.0 ± 0.6, 55.0 ± 0.6, 56.3 ± 0.6

NCN1CNCOC1=O < NCOC1=NCNCO1 < OC12NCN1CNCO2
0.0, 13.5 ± 0.6, 32.2 ± 0.6